Substituent effects on [R]C(C=C)NC=C, calculated (gas phase, electronic energies; products apart; closed-shell steps only; lowest routes found; from a machine-learned potential, ±0.6 kcal/mol)

R = cyclobutyl: C=CNC(C=C)C1CCC1 → C=C=CC1CCC1.CC=N

barrier, reaction energy (kcal/mol)
R = isopropenyl, 60.5, 22.2
R = silyl, 60.6, 20.1
R = acetamido, 61.3, 27.0
R = acetyl, 61.4, 22.8
R = dimethylphosphino, 62.3, 23.6
R = hydroxymethyl, 62.9, 27.4
R = methylthio, 63.8, 24.9
R = formyl, 64.8, 24.0
R = methoxy, 65.4, 30.0
R = mercapto, 65.7, 27.6
R = cyclobutyl, 65.9, 26.1
R = methyl, 66.4, 26.1
R = isopropyl, 66.4, 24.9
R = methylsulfinyl, 67.0, 28.8
R = 2-hydroxyethyl, 68.2, 26.6
R = H, 68.4, 26.3
R = trifluoromethyl, 68.5, 26.9
R = aminomethyl, 69.5, 27.4
R = chloro, 72.0, 32.3
R = bromo, 73.9, 33.6
R = trifluoromethoxy, 74.8, 35.3
R = fluoro, 77.5, 38.2